Computed reactant, transition state and product (electronic energies, gas phase; machine-learned potential, ±0.6 kcal/mol)

C[C@]1(N)[SiH2]SC[C@]1([SiH3])S → C[C@]1([NH3+])[SiH-]SC[C@]1([SiH3])S ([1,3] hydrogen shift)

22
reactant, positions in Å
C 1.496 -0.654 -1.245
C 0.373 0.221 -0.703
N -0.668 0.280 -1.737
Si 0.873 2.027 -0.378
S -0.658 2.470 1.049
C -1.237 0.717 1.160
C -0.168 -0.264 0.680
Si -0.884 -2.024 0.699
S 1.167 -0.361 1.944
H 1.887 -0.227 -2.167
H 1.116 -1.653 -1.485
H 2.306 -0.763 -0.528
H -1.063 -0.637 -1.911
H -1.427 0.901 -1.488
H 0.744 2.865 -1.582
H 2.223 2.197 0.192
H -1.503 0.534 2.199
H -2.139 0.631 0.553
H -1.770 -2.251 -0.463
H 0.215 -3.007 0.665
H -1.670 -2.179 1.936
H 1.007 0.884 2.418

22
transition state, 52.5 kcal/mol above the reactant
C 1.609 -0.629 -1.091
C 0.491 0.238 -0.545
N -0.529 0.388 -1.668
Si 0.888 2.160 -0.498
S -0.495 2.507 1.181
C -1.206 0.820 1.185
C -0.176 -0.236 0.757
Si -1.031 -1.927 0.678
S 1.083 -0.420 2.068
H 2.028 -0.175 -1.992
H 1.261 -1.634 -1.350
H 2.404 -0.722 -0.359
H -0.489 -0.353 -2.362
H -1.483 0.481 -1.334
H -0.078 1.560 -1.949
H 2.228 2.419 0.118
H -1.565 0.618 2.194
H -2.080 0.802 0.527
H -1.928 -1.946 -0.501
H -0.038 -3.008 0.536
H -1.837 -2.130 1.895
H 1.162 0.898 2.325

22
product, 39.4 kcal/mol relative to the reactant
C 1.549 -0.457 -1.271
C 0.519 0.401 -0.559
N -0.657 0.576 -1.525
Si 1.027 2.305 -0.277
S -0.915 2.446 0.834
C -1.176 0.684 1.304
C -0.081 -0.240 0.722
Si -0.858 -1.964 0.510
S 1.222 -0.563 1.953
H 1.913 0.050 -2.165
H 1.160 -1.439 -1.563
H 2.397 -0.619 -0.611
H -1.170 -0.285 -1.707
H -1.267 1.295 -1.086
H -0.304 0.971 -2.394
H 1.985 2.052 0.863
H -1.203 0.579 2.385
H -2.168 0.410 0.927
H -1.682 -1.953 -0.730
H 0.163 -3.016 0.368
H -1.755 -2.251 1.640
H 1.520 0.725 2.190

Bond lengths, start to saddle to product (Å; atoms in order): Si4–H15 1.47, 1.84, 2.83; N3–H15 2.95, 1.29, 1.02


CC(=O)N1CC1O → C/C(O)=N/CC=O

14
reactant, positions in Å
C 1.747 0.578 -0.800
C 0.922 0.338 0.429
O 0.974 1.020 1.427
N 0.102 -0.799 0.330
C -1.124 -0.833 1.125
C -1.190 -0.668 -0.343
O -1.560 0.536 -0.911
H 1.092 0.645 -1.668
H 2.419 -0.265 -0.954
H 2.318 1.493 -0.687
H -1.318 0.049 1.725
H -1.354 -1.779 1.591
H -1.454 -1.485 -0.996
H -1.618 1.207 -0.225

14
transition state, 8.6 kcal/mol above the reactant
C 2.026 0.446 -0.696
C 0.705 0.369 0.010
O 0.140 1.440 0.364
N 0.199 -0.868 0.174
C -0.995 -0.889 1.050
C -1.715 -0.531 -0.154
O -1.981 0.688 -0.473
H 1.853 0.783 -1.718
H 2.517 -0.521 -0.717
H 2.651 1.186 -0.205
H -1.008 -0.133 1.832
H -1.168 -1.894 1.416
H -2.020 -1.291 -0.861
H -1.253 1.255 0.024

14
product, -13.6 kcal/mol relative to the reactant
C 2.171 0.468 -0.570
C 0.784 0.311 -0.048
O 0.171 1.503 0.103
N 0.312 -0.843 0.226
C -1.016 -0.900 0.834
C -2.055 -0.559 -0.204
O -2.396 0.587 -0.417
H 2.140 0.873 -1.580
H 2.676 -0.492 -0.571
H 2.714 1.178 0.052
H -1.117 -0.192 1.662
H -1.173 -1.910 1.204
H -2.463 -1.378 -0.813
H -0.792 1.395 0.164

Bond lengths, start to saddle to product (Å; atoms in order): N4–C6 1.46, 1.97, 2.42; O7–H14 0.96, 1.05, 1.89; O3–H14 3.08, 1.45, 0.97